Calculated reaction energies (electronic energies, gas phase; products apart, ions in contact; from a machine-learned potential)

From N#CC(Cl)(NO)C(N)(N)Cl
→ N#CC(Cl)(NO)C(N)=[NH2+].[Cl-]: ΔE = -3 ± 1 kcal/mol  (dissociation)
→ Cl.N#CC(Cl)(NO)C(=N)N: ΔE = 9 ± 1 kcal/mol  (loss of hydrogen chloride)
→ N=C=C(Cl)C(N)(N)Cl.N=O: ΔE = 54 ± 2 kcal/mol
→ N#CO.N=C(Cl)C(N)(N)Cl: ΔE = -16 ± 1 kcal/mol
→ N=C1ONC1(Cl)C(N)(N)Cl: ΔE = 8 ± 1 kcal/mol
→ N=C1N[C@](N)(Cl)[C@]1(Cl)NO: ΔE = 8 ± 1 kcal/mol

---

From CC1=C(F)P(N)C(C)CO1
→ C=CC.CC(=O)/C(F)=P/N: ΔE = 25 ± 1 kcal/mol  (retro-[4+2] cycloaddition)
→ C=C1OCC(C)P=C1F.N: ΔE = 30 ± 1 kcal/mol  (loss of ammonia)
→ C=C(C)P(N)C(F)C(C)=O: ΔE = 2 ± 1 kcal/mol
→ C=CCOC(C)/C(F)=P/N: ΔE = 29 ± 1 kcal/mol

---

From SCN1CCOCC[SiH2]1
→ [S-]C[NH+]1CCOCC[SiH2]1: ΔE = 25 ± 1 kcal/mol  ([1,3] hydrogen shift)
→ C1COCC[SiH2]SCN1: ΔE = -5 ± 1 kcal/mol
→ C=CN(CS)[SiH2]CCO: ΔE = 4 ± 1 kcal/mol

---

From O=C1COC12CO2
→ O=C1COC(=O)C1: ΔE = -59 ± 1 kcal/mol
→ O=CC1OCC1=O: ΔE = -16 ± 1 kcal/mol
→ O=C1COCC1=O: ΔE = -30 ± 1 kcal/mol
→ C1O[C@]12O[C@H]1O[C@H]12: ΔE = 29 ± 1 kcal/mol
→ OC1=COC12CO2: ΔE = 21 ± 1 kcal/mol